Computed reactions, easiest found (gas phase, no zero-point energy; products apart; ±0.6 kcal/mol)

{"reactant": "C=C(/N=N/SCN)NC", "reactions_kcal_mol": [{"product": "CNC1=NN(SCN)C1", "barrier": 38.1, "reaction_energy": 12.9, "type": "ring closure (ring of 4)"}, {"product": "C/N=C(C)\\N=N\\SCN", "barrier": 67.7, "reaction_energy": -1.8, "type": "[1,3] hydrogen shift"}]}

{"reactant": "CCC#CC(Cl)CCC", "reactions_kcal_mol": [{"product": "CCC#C/C=C/CC.Cl", "barrier": 52.6, "reaction_energy": 13.9, "type": "loss of hydrogen chloride"}, {"product": "CC=C=C=CCCC.Cl", "barrier": 55.3, "reaction_energy": 24.3, "type": "loss of hydrogen chloride"}, {"product": "C=CC.CCC=C=CCl", "barrier": 60.2, "reaction_energy": 27.2, "type": "loss of propene"}, {"product": "CCC#CCC(Cl)CC", "barrier": 137.3, "reaction_energy": -3.6}]}